Calculated reaction energies (gas phase, electronic energies; reactants and products apart; closed-shell steps only; from a machine-learned potential, ±3 kJ/mol)

CON(C(=O)Cl)C(C)NO
- C/C=N/O.CO/N=C(/O)Cl: ΔE = 89 kJ/mol
- C/C=N\O.CO/N=C(/O)Cl: ΔE = 89 kJ/mol
- C=O.CC(/N=C(/O)Cl)NO: ΔE = -40 kJ/mol
- C=O.CC(/N=C(\O)Cl)NO: ΔE = -34 kJ/mol
- CON(C(C)=N)C(=O)Cl.O: ΔE = -114 kJ/mol

---

COCOCS(C)(=O)=O.NN
- COCOCS(C)(=O)(O)NN: ΔE = 216 kJ/mol
- COCO.CS(=O)(=O)CNN: ΔE = -23 kJ/mol

---

C=[N+](C)[O-].COCOCOC(C)=O
- COC(CN(C)O)OCOC(C)=O: ΔE = -83 kJ/mol

---

COCOCC(F)(F)F.CS
- COCSC.OCC(F)(F)F: ΔE = -15 kJ/mol
- CO.CSCOCC(F)(F)F: ΔE = -7 kJ/mol
- CSC.OCOCC(F)(F)F: ΔE = -39 kJ/mol

---

C[Si](C)(C)CC(=O)Br
- Br.C[Si](C)(C)C=C=O: ΔE = 100 kJ/mol
- CC(=O)C[Si](C)(C)Br: ΔE = -98 kJ/mol
- C[Si](C)(C)/C=C(\O)Br: ΔE = 84 kJ/mol
- C[Si](C)(C)C(=O)CBr: ΔE = 76 kJ/mol
- C[Si](C)(C)CBr.[C-]#[O+]: ΔE = 59 kJ/mol

---

CC(N=O)/N=C\S
- CC1N=CS[NH+]1[O-]: ΔE = 11 kJ/mol
- CC1N=CSN1O: ΔE = -75 kJ/mol

---

CC(C)=C=C(C)N1CC1
- C=C/N=C(/C)C=C(C)C: ΔE = -135 kJ/mol
- CC1=NCCC1=C(C)C: ΔE = -213 kJ/mol
- C=CNC(C)=C=C(C)C: ΔE = -65 kJ/mol
- C1=NC1.CC#CC(C)C: ΔE = 124 kJ/mol
- C=C([C-]=C(C)C)[NH+]1CC1: ΔE = 232 kJ/mol

---

BrC1=CCCO1.C1C[C@H]2N[C@@H]12
- Br[C@@]1(N2[C@@H]3CC[C@@H]32)CCCO1: ΔE = -85 kJ/mol

---

CN(C)C(C=O)/C=C/C(N)=O
- C=NC.NC(=O)/C=C/C=C/O: ΔE = 64 kJ/mol
- C=CC(C=O)N(C)C.N=C=O: ΔE = 75 kJ/mol
- CN(C)[C@@H](C=O)C[C@@H]1NC1=O: ΔE = 146 kJ/mol

---

C=CCOCOC.C=P
- COCO/C=C\CPC: ΔE = -126 kJ/mol
- COCO/C=C/CCP: ΔE = -112 kJ/mol
- COCO/C=C\CCP: ΔE = -103 kJ/mol
- C=PCCCOCOC: ΔE = -117 kJ/mol
- COCOC1CCPC1: ΔE = -196 kJ/mol

---

O=C(O)CCOCOCCl
- C=O.O=C(O)CCOCCl: ΔE = 61 kJ/mol
- C=CC(=O)O.OCOCCl: ΔE = 61 kJ/mol
- OC(O)=CCOCOCCl: ΔE = 100 kJ/mol
- CCOCOCCl.O=C=O: ΔE = -23 kJ/mol
- O.O=C=CCOCOCCl: ΔE = 158 kJ/mol

---

COCOCCCl.[SiH4]
- COC.[SiH3]OCCCl: ΔE = -123 kJ/mol
- COCCCl.CO[SiH3]: ΔE = -121 kJ/mol
- C.[SiH3]OCOCCCl: ΔE = -175 kJ/mol
- CCCl.COCO[SiH3]: ΔE = -162 kJ/mol
- COCOCC([SiH3])Cl.[H][H]: ΔE = 39 kJ/mol